ClCCc1ccncc1 with 5 partners: lowest calculated barriers found (gas phase, no zero-point energy; relative to separate molecules; ±4 kJ/mol)

silane: [SiH3]C1C=NCC=C1CCCl, barrier 180 kJ/mol, ΔE 9 kJ/mol
N,N-dimethylvinylamine: CN(C)[C@H]1C[C@@H]2C=C(CCCl)[C@H]1C=N2, barrier 128 kJ/mol, ΔE -2 kJ/mol
methyl vinyl ether: CO[C@H]1C[C@H]2C=C(CCCl)[C@@H]1C=N2, barrier 138 kJ/mol, ΔE -17 kJ/mol
hydroxyborane: OB[C@H]1C=NC=C[C@@H]1CCCl, barrier 143 kJ/mol, ΔE 2 kJ/mol
cyclopentadiene: ClCCC1=CC=N[C@H]2[C@@H]1[C@@H]1C=C[C@H]2C1, barrier 130 kJ/mol, ΔE 9 kJ/mol